Loss of water, calculated (electronic energies, gas phase; products apart; closed-shell steps only; from a machine-learned potential, ±0.6 kcal/mol)

barrier, reaction energy in kcal/mol
COCC(O)C(=O)CCO → C=CC(=O)C(O)COC.O: 57.3, 13.5
OC[C@@]1(Cl)NN[C@]1(O)F → C=C(Cl)NNC(=O)F.O: 58.4, -15.3
COCC(=O)C(O)CC#N → COCC(=O)/C=C/C#N.O: 64.9, 14.6
CC(=O)NC(O)C(=O)CS → CC(=O)/N=C/C(=O)CS.O: 67.9, 26.2
C[C@@]1(O)CCCS[C@@H]1N → CC1=CCCSC1N.O: 73.3, 18.5
CC#CCC(=O)C(O)COC → CC#CCC(=O)/C=C/OC.O: 77.3, 7.5